Computed reactions and their energies (electronic energies, gas phase; products apart; closed-shell steps only; ±0.5 kcal/mol)

reactant: CC(O[N:2]=[CH2:1])O[NH2:3]
product: CC1O[NH:2][CH2:1][NH:3]O1
bonds: broken N3–H4; formed C1–N3, N2–H4
reaction energy: -5.7 kcal/mol

reactant: CC(ON)[O:3][N:2]=[CH2:1]
product: CC(ON)[OH:3].[CH:1]#[N:2]
bonds: broken C1–H4, N2–O3; formed O3–H4
reaction energy: -28.3 kcal/mol

reactant: NO[CH:3]([O:2]N=[CH2:1])[CH3:4]
product: N([CH3:1])=[O:2].NO[CH:3]=[CH2:4]
bonds: broken O2–C3, C4–H5; formed C1–H5
reaction energy: 35.9 kcal/mol

reactant: C=N[O:1][CH:2](ON)[CH3:3]
product: C=N[OH:1].NO[CH:2]=[CH2:3]
bonds: broken O1–C2, C3–H4; formed O1–H4
reaction energy: 23.0 kcal/mol